Partners for N#C/C=C\C1CO1: lowest calculated barriers found (gas phase, electronic energies; relative to separate molecules; closed-shell steps only)

barrier and reaction energy in kcal/mol
phenol → N#C[C@@H](C[C@@H]1CO1)[C@@H]1C=CC=CC1=O   38.8 ± 1.0   -3.2 ± 1.0
phosphoric acid → N#C/C=C\C(CO)OP(=O)(O)O   35.5 ± 0.8   -30.2 ± 0.8
acetic acid → CC(=O)O[C@@H](CC#N)[C@H]1CO1   34.0 ± 0.8   -14.4 ± 0.8
phosphine → N=C(P)/C=C\C1CO1   53.1 ± 0.6   -4.6 ± 0.6
dimethylamine → CN(C)[C@@H](C=C=N)[C@@H]1CO1   37.7 ± 0.7   +7.4 ± 0.7
1,3-butadiene → N#C[C@@H]1CC=CC[C@@H]1[C@@H]1CO1   20.0 ± 0.8   -43.2 ± 0.8
pyrrole → C1=C[C@@H]([C@@H]2CO2)[C@@H]2NC=C[C@@H]2N=1   44.8 ± 0.8   +36.5 ± 0.9
trimethylamine → CN(C)C[C@@H](C=C=N)[C@@H]1CO1   74.5 ± 2.2   +2.8 ± 0.8
phosphaethene → C1=C[C@@H]([C@H]2CO2)CPN=1   24.5 ± 0.6   -1.8 ± 0.6